Easiest reactions found, calculated (gas phase, electronic energies; relative to separate molecules; products apart, ions in contact; closed-shell steps only; from a machine-learned potential)

# CPC1=C(C)C(C)C1

| product | barrier (kcal/mol) | reaction energy (kcal/mol) | kind |
|---|---|---|---|
| C=C(PC)/C(C)=C\C | 40.9 ± 0.6 | -3.1 ± 0.6 | ring opening |
| C.C=C1C(=P)CC1C | 74.5 ± 2.1 | 22.9 ± 0.6 | loss of methane |
| C/P=C/[C@@]1(C)C[C@H]1C | 79.3 ± 0.6 | 2.3 ± 0.6 |  |
| CP=C=C(C)C(C)C | 79.4 ± 0.6 | 1.8 ± 0.6 |  |
| C.CC1=C(C)C(=P)C1 | 85.8 ± 0.6 | 17.9 ± 0.6 | loss of methane |
| C.C/P=C1/CC=C1C | 92.8 ± 0.6 | 20.6 ± 0.6 | loss of methane |

* * *

# C/N=C(\C)C=N.COC(C)C=O

| product | barrier (kcal/mol) | reaction energy (kcal/mol) | kind |
|---|---|---|---|
| CN/C(C)=C\NC(=O)C(C)OC | 36.8 ± 0.9 | -35.3 ± 0.8 | addition |
| C=N[C@@](C)(C=N)OC[C@@H](C)OC | 40.7 ± 0.8 | -1.6 ± 0.8 | addition |

* * *

# OCOC1N=C=NN1

| product | barrier (kcal/mol) | reaction energy (kcal/mol) | kind |
|---|---|---|---|
| [O-]CO.c1nc[nH][n+]#1 | 21.3 ± 2.1 | 4.6 ± 2.1 | dissociation |
| [O-]COC1N=C=[NH+]N1 | 33.8 ± 2.1 | 29.5 ± 2.1 | [1,6] hydrogen shift |

* * *

# C[C@@H]1N=C=C2NCC[C@H]2N1

| product | barrier (kcal/mol) | reaction energy (kcal/mol) | kind |
|---|---|---|---|
| C/C=N/C#CNCCC=N | 32.6 ± 0.7 | 8.4 ± 0.8 |  |
| C[C@@H]1N=CC2=NCC[C@H]2N1 | 42.4 ± 0.8 | -43.3 ± 0.7 | [1,3] hydrogen shift |
| C/C=N/C1CCNC1=C=N | 47.8 ± 0.7 | -13.3 ± 0.7 |  |
| CCNC1=C=NC(C)N=C1 | 100.0 ± 0.7 | 10.4 ± 0.7 |  |

* * *

# CC[N+]1([B-]2(C)CN(C)C2)SC1=O

| product | barrier (kcal/mol) | reaction energy (kcal/mol) | kind |
|---|---|---|---|
| CCN1SC(=O)CN(C)CB1C | 20.3 ± 0.8 | -64.5 ± 0.9 |  |
| CC[N+]12S[B-]1(C)CN(C)CC2=O | 23.8 ± 0.8 | -61.1 ± 0.8 |  |

* * *

# CCC(O)/C(C)=C\O

| product | barrier (kcal/mol) | reaction energy (kcal/mol) | kind |
|---|---|---|---|
| CC/C=C(/C)C=O.O | 35.7 ± 0.3 | 5.6 ± 0.3 | loss of water |
| CC[C@@H](O)[C@@H](C)C=O | 49.7 ± 0.3 | -5.9 ± 0.3 |  |
| CC[C@@H](O)[C@H](C)C=O | 51.0 ± 0.3 | -4.7 ± 0.3 |  |
| C/C=C/C(C)=C\O.O | 70.9 ± 0.3 | 11.5 ± 0.3 | loss of water |
| CC[C@@H]1O[C@@]1(C)CO | 78.1 ± 0.3 | 12.3 ± 0.3 |  |
| C/C(C=O)=C/O.CC | 82.5 ± 0.3 | 5.8 ± 0.3 | loss of ethane |

* * *

# C[SiH2]CSCCS

| product | barrier (kcal/mol) | reaction energy (kcal/mol) | kind |
|---|---|---|---|
| C[SiH](C)SCCS | 70.8 ± 0.5 | -27.2 ± 0.5 |  |
| C=CSC[SiH2]C.S | 75.9 ± 0.6 | 21.0 ± 0.5 | loss of hydrogen sulfide |
| CC[SiH2]SCCS | 79.4 ± 0.5 | -13.0 ± 0.5 |  |
| C=S.C[SiH2]CSC | 81.7 ± 0.5 | 27.2 ± 0.5 |  |
| C[SiH2]CSC(C)S | 95.2 ± 2.1 | -1.8 ± 0.5 |  |

* * *

# CN1CC(=O)C(N)(N)CO1

| product | barrier (kcal/mol) | reaction energy (kcal/mol) | kind |
|---|---|---|---|
| CN1CC(=O)C(=N)CO1.N | 59.3 ± 0.7 | 15.2 ± 0.7 | loss of ammonia |
| C/N=C/C(=O)C(N)(N)CO | 61.6 ± 0.7 | -25.4 ± 0.7 |  |
| C=NOCC(N)(N)C(=C)O | 62.5 ± 0.7 | 16.6 ± 0.7 |  |
| C=NCC(=O)C(N)(N)CO | 63.1 ± 0.7 | -21.9 ± 0.7 |  |
| CN1C=C(O)C(N)(N)CO1 | 73.8 ± 0.7 | 8.5 ± 0.7 | [1,3] hydrogen shift |